Calculated start, saddle point and product (gas phase, no zero-point energy; ±0.02 eV)

CCCSC(C)(C)Cl → C=C(C)SCCC.Cl (loss of hydrogen chloride)

Start (Å)
C -2.2 -2.2 -1.3
C -1.2 -1.9 -0.2
C -1.1 -0.4 0.0
S 0.1 0.0 1.3
C 1.3 1.0 0.5
C 2.4 1.2 1.4
C 0.8 2.3 -0.1
Cl 2.0 0.0 -0.9
H -3.2 -1.8 -1.1
H -1.9 -1.8 -2.2
H -2.3 -3.3 -1.4
H -0.3 -2.3 -0.4
H -1.6 -2.4 0.8
H -2.1 0.0 0.3
H -0.8 0.1 -0.9
H 3.2 1.8 1.0
H 2.1 1.8 2.3
H 2.9 0.3 1.8
H 0.4 2.9 0.8
H 1.5 2.8 -0.6
H -0.1 2.1 -0.8

Saddle point (Å), 1.58 eV above the start
C -1.9 -2.2 -1.7
C -1.1 -2.0 -0.4
C -0.9 -0.5 -0.1
S 0.2 -0.4 1.3
C 0.8 1.2 1.3
C 2.1 1.4 1.8
C 0.2 2.2 0.4
Cl 2.7 0.5 -1.0
H -2.9 -1.7 -1.5
H -1.5 -1.7 -2.5
H -2.1 -3.2 -1.9
H -0.1 -2.5 -0.6
H -1.5 -2.5 0.4
H -1.8 -0.0 0.1
H -0.3 -0.0 -1.0
H 2.6 1.1 0.8
H 2.3 2.4 2.1
H 2.5 0.6 2.5
H 0.5 3.2 0.8
H 0.8 2.1 -0.6
H -0.8 2.1 0.2

Product (Å), +0.60 eV from the start
C -1.7 -2.2 -1.8
C -0.9 -2.0 -0.5
C -0.6 -0.6 -0.3
S 0.2 -0.4 1.4
C 0.7 1.2 1.4
C 1.8 1.5 2.1
C -0.1 2.3 0.7
Cl 3.0 0.5 -1.2
H -2.6 -1.7 -1.8
H -1.1 -1.8 -2.7
H -1.9 -3.3 -2.0
H -0.0 -2.6 -0.5
H -1.6 -2.4 0.3
H -1.5 0.0 -0.3
H 0.1 -0.2 -1.0
H 2.6 0.9 -0.0
H 2.1 2.5 2.2
H 2.4 0.7 2.5
H 0.3 3.3 0.9
H -0.2 2.1 -0.3
H -1.1 2.2 1.1

Changing bonds at start, saddle and product (Å; atoms numbered as listed): C5-Cl8 1.82, 3.09, 3.54; C6-H16 1.09, 1.19, 2.34; Cl8-H16 2.88, 1.96, 1.29